Isomers, calculated energies in kcal/mol (electronic energies, gas phase; best shapes found)

| isomer | energy |
|---|---|
| C=C(C)/C(C)=N/C(N)CN | 0.0 |
| CC(C)[C@]1(C)NC[C@H]2NN21 | 16.1 ± 0.7 |
| CC(C)=C(C)N1NC1CN | 34.0 ± 0.7 |

| isomer | energy |
|---|---|
| CC(Br)NC(=O)CF | 0.0 |
| CC(N)(Br)C(=O)CF | 12.5 ± 0.6 |
| CC(=N)C(O)(Br)CF | 14.2 ± 0.6 |
| C[C@]1(Br)N[C@@]1(O)CF | 34.7 ± 0.6 |

| isomer | energy |
|---|---|
| CC(=O)c1ccncn1 | 0.0 |
| C=C(O)c1ccncn1 | 10.2 ± 0.6 |
| CC(=O)[n+]1[c-]ccnc1 | 42.8 ± 0.6 |
| C/C([O-])=C1/C=CN=C=[NH+]1 | 52.7 ± 0.7 |
| C=C([O-])C1=[N+]=CN=CC1 | 68.5 ± 2.1 |